Loss of formaldehyde, calculated (electronic energies, gas phase; products apart; closed-shell steps only; machine-learned potential, ±0.6 kcal/mol)

reaction energy in kcal/mol
OCCC1=NC=CCC1 → C=C1CCC=CN1.C=O: 25
COC(BCCO)C(=O)CN → C=O.NC/C(O)=C/BCCO: 7
CC(C=O)N(C)CF → C=CN(C)CF.C=O: 26
OCC1C=COC1 → C1=CCOC1.C=O: 25
C=CCO/C=C\CCO → C=CCOCC=C.C=O: 23
C=C(CCO)CO/C=C/CC(=O)O → C=C(C)CO/C=C/CC(=O)O.C=O: 18
C=CCO/C=C/COC → C=CCOCC=C.C=O: 14
C=C(CC#CC=S)COC → C=C(C)CC#CC=S.C=O: 8
C=CCO/C=C/CO → C=CCOC=C.C=O: 19
CNC(N)(CO)N=C=O → C=O.CN/C(N)=N\C=O: 11